Isomers, calculated energies in kJ/mol (gas phase, no zero-point energy; best shapes found; machine-learned potential, ±4 kJ/mol)

NC(=O)NC(CC(=O)O)C(=O)O < O=C(O)CC1NC(=O)NC1(O)O < NC1=NC(CC(=O)O)C(O)(O)O1 < NC1=NC(C(=O)O)CC(O)(O)O1 < N=C([O-])[NH2+]C(CC(=O)O)C(=O)O
0, 28, 78, 104, 153